Calculated reaction energies (gas phase, electronic energies; products apart; closed-shell steps only; from a machine-learned potential, ±0.6 kcal/mol)

CC/C(O)=C/[Si](C)(C)C
* C.CCC(=O)C=[Si](C)C, reaction energy 33.3 kcal/mol  (loss of methane)
* CCC(=O)C[Si](C)(C)C, reaction energy -10.4 kcal/mol  ([1,3] hydrogen shift)
* C#CCC.C[Si](C)(C)O, reaction energy 8.5 kcal/mol
* C/C=C(\O)C[Si](C)(C)C, reaction energy 1.4 kcal/mol
* CC=C=C[Si](C)(C)C.O, reaction energy 27.5 kcal/mol  (loss of water)
* CC.C[Si](C)(C)C=C=O, reaction energy 10.1 kcal/mol  (loss of ethane)
* CC[C@@H](O)[C@H]1C[Si]1(C)C, reaction energy 27.0 kcal/mol

* * *

CS/C(=C\Br)C(=O)C=N
* CSC1=C(C=N)OC1Br, reaction energy 20.1 kcal/mol  (ring closure (ring of 4))
* C=S.N=CC(O)=C=CBr, reaction energy 47.4 kcal/mol
* CS/C(=C\Br)C(O)=C=N, reaction energy 20.6 kcal/mol  ([1,3] hydrogen shift)

* * *

C/C=C(/O)CC(F)(F)F
* CCC(=O)CC(F)(F)F, reaction energy -9.9 kcal/mol  ([1,3] hydrogen shift)
* C=CC(=C)O.FC(F)F, reaction energy 25.3 kcal/mol
* CC(F)(F)F.CC=C=O, reaction energy 14.5 kcal/mol

* * *

C#C[C@@H]1BC[C@@](C)(Br)S1
* Br.C#CC1BC=C(C)S1, reaction energy 7.3 kcal/mol  (loss of hydrogen bromide)
* CC1(Br)CB2CC2=CS1, reaction energy 13.2 kcal/mol
* C#CC1[SH+][BH-]1CC(=C)Br, reaction energy 15.2 kcal/mol